Isomers by computed energy, kcal/mol (gas phase, electronic energies; best shapes found; machine-learned potential)

isomer,energy
CS(=O)(=O)C1=CCCCN1,0.0
C=CCCC(=N)S(C)(=O)=O,17.5 ± 0.7
C=CCNC(=C)S(C)(=O)=O,23.0 ± 0.7
C=S1(=O)OCCCCC1=N,52.4 ± 0.7
C=C1CCC(=S(C)(=O)O)N1,56.0 ± 0.7
CS1(=O)=C2CCC(CO1)N2,56.1 ± 0.7
CS1(=O)=C2CCC(CN2)O1,60.5 ± 0.7

---

isomer,energy
N=C(C=O)C[SiH2]N,0.0
N=C(C[SiH3])C(N)=O,3.2 ± 0.5
N=C(O)C(=N)C[SiH3],17.9 ± 0.5
NC(=O)C1(N)C[SiH2]1,19.4 ± 0.5

---

isomer,energy
COCC(=N)CO,0.0
CO/C=C(\N)CO,2.5 ± 0.5
COCC1(N)CO1,14.2 ± 0.5

---

isomer,energy
CC#CC(C)=N,0.0
C=C(N)C#CC,4.1 ± 0.4
CC(C)=C=C=N,9.7 ± 0.4
C=C=C=C(C)N,12.3 ± 0.4

---

isomer,energy
C=CNC=O,0.0
N/C=C\C=O,0.6 ± 0.3
N=CCC=O,12.2 ± 0.3
N=C/C=C/O,14.5 ± 0.3
N=C/C=C\O,16.5 ± 0.3
C=COC=N,18.8 ± 0.4
OC1CC=N1,28.1 ± 0.3

---

isomer,energy
O=C1CC(=O)c2ccccc2O1,0.0
O=c1cc(O)oc2ccccc12,6.4 ± 0.5
O=C=CC(=O)c1ccccc1O,16.7 ± 0.5

---

isomer,energy
N=C(F)CCCl,0.0
N=C(CF)CCl,11.3 ± 0.4
N/C(=C/Cl)CF,14.1 ± 0.4
N/C(=C/F)CCl,15.0 ± 0.4
FCC1(Cl)CN1,28.0 ± 0.4
C=C(CF)NCl,40.1 ± 0.4

---

isomer,energy
C[C@H]1O[C@@]2(C)O[C@H](C)[C@]1(C)O2,0.0
C=C[C@](C)(O)[C@@H](C)OC(C)=O,3.5 ± 0.5
C=C1O[C@H](C)C(C)(O)[C@@H](C)O1,17.3 ± 0.4
C=C(C)O[C@H](C)[C@](C)(O)C=O,21.9 ± 0.5
C=C(OCC)OC(C)C(C)=O,27.3 ± 0.5